Partners for CC(=O)CC=O: lowest calculated barriers found (gas phase, electronic energies; relative to separate molecules; ±0.02 eV)

dimethylborane: CB(C)OC(C)CC=O, barrier 0.14 eV, ΔE -2.34 eV
formonitrile oxide: CC(=O)CC1OC=NO1, barrier 0.55 eV, ΔE -1.61 eV
phosphaethene: CPO/C=C/C(C)=O, barrier 0.88 eV, ΔE -1.35 eV
1-methoxybutadiene: CO[C@H]1C=CC[C@H](CC(C)=O)O1, barrier 0.96 eV, ΔE -1.35 eV
hydrogen chloride: CC(=O)CC(O)Cl, barrier 1.00 eV, ΔE -0.65 eV
isoprene: CC(=O)CC1CC(C)=CCO1, barrier 1.04 eV, ΔE -1.20 eV
hydrazine: CC(O)(CC=O)NN, barrier 1.10 eV, ΔE -0.68 eV
pyrrole: C[C@]1(CC=O)O[C@H]2C=C[C@@H]1N2, barrier 1.30 eV, ΔE 0.61 eV
hydrogen cyanide: CC(=O)/C=C/OC=N, barrier 1.46 eV, ΔE -0.26 eV
imidazole: C/C(=C/C=O)OC1CN=CN1, barrier 1.62 eV, ΔE 0.39 eV
furan: CC(=O)/C=C/OC1C=COC1, barrier 1.70 eV, ΔE 0.18 eV